Loss of ammonia, calculated (gas phase, electronic energies; products apart; closed-shell steps only; machine-learned potential, ±0.6 kcal/mol)

(barrier, reaction energy; kcal/mol)
- C=C(O)[C@@]1(N)C(=C)[C@H]1C → C=C(O)C1=C(C)C1=C.N: 65.3, 26.2
- CC1=CC[C@@H](N)[C@@H]1C → CC1=CCC=C1C.N: 66.9, 9.1
- C/C(CCN)=C(/N)O → CC(=C=O)CCN.N: 41.0, 15.9
- CCC#CC(CN)C(C)C → C=C(C#CCC)C(C)C.N: 65.7, 10.9
- C/N=C(/CO)C1=NC(N)CC1 → C/N=C(/CO)C1=CCC=N1.N: 49.4, 15.6
- C[C@@](N)(Cl)[C@H](S)CF → C=C(Cl)C(S)CF.N: 76.4, 21.4